Calculated reactions (gas phase, electronic energies; relative to separate molecules; closed-shell steps only; machine-learned potential)

Start: C=C/N=N\C.NC1=C(Cl)C1N

| product | barrier (kcal/mol) | kind |
|---|---|---|
| C=CN(NC)[C@]1(Cl)C(=N)[C@@H]1N | 18.5 ± 0.8 | addition |
| C[N-]/[NH+]=C/C[C@]1(Cl)C(=N)[C@@H]1N | 28.3 ± 0.9 | addition |
| C/N=N\CCNC1C(N)=C1Cl | 37.8 ± 0.8 | addition |

Start: CC(=C=CO)C(C)(N)N

| product | barrier (kcal/mol) | kind |
|---|---|---|
| C/C(=C\C=O)C(C)(N)N | 48.2 ± 0.6 | [1,3] hydrogen shift |
| CC(=N)C(C)=C=CO.N | 55.4 ± 0.6 | loss of ammonia |
| CC(=N)N.CC=C=CO | 64.8 ± 0.6 |  |
| C.CC(N)(N)C#CC=O | 81.8 ± 0.6 | loss of methane |

Start: C=CC1=C(C)B2CC2N1C=O

| product | barrier (kcal/mol) | kind |
|---|---|---|
| C=CC1=C(C)BC(=C)N1C=O | 53.3 ± 0.8 |  |
| C=C=C=C(C)B1CC1/N=C/O | 78.7 ± 0.8 |  |
| C=C=C1N=CCB=C1C.C=O | 100.0 ± 2.1 | loss of formaldehyde |

Start: NSC1=N[C@]23CO[C@]12O3

| product | barrier (kcal/mol) | kind |
|---|---|---|
| C=C1N=C(SN)C(=O)O1 | 13.3 ± 2.1 |  |
| NSC1=C([O-])OCC#[N+]1 | 13.6 ± 2.1 |  |
| NSC1N=C1C=O.[C-]#[O+] | 82.3 ± 2.1 | loss of carbon monoxide |

Start: C=CC(C=C)C(C)(CC)OC

| product | barrier (kcal/mol) | kind |
|---|---|---|
| C=CC(C=C)C(=C)CC.CO | 66.8 ± 0.4 | loss of methanol |
| C=C[C@H]1[C@@H](C)CC[C@]1(C)OC | 90.0 ± 0.5 |  |
| C=C[C@H]1CCCC[C@]1(C)OC | 102.3 ± 0.5 |  |
| C=CC(C=C)=C(C)OC.CC | 103.7 ± 0.4 | loss of ethane |
| C=CC(C=C)C(=C)OC.CC | 113.4 ± 0.4 | loss of ethane |
| C#C.C=CCC(C)(CC)OC | 119.0 ± 0.5 | loss of acetylene |

Start: CO/C(=C\[SiH3])C1(O)CN1

| product | barrier (kcal/mol) | kind |
|---|---|---|
| CO/C(=C\[SiH3])C(=O)CN | 42.5 ± 0.6 |  |
| CO[C@]1(C[SiH3])O[C@@]12CN2 | 53.9 ± 0.6 |  |
| CO/C(=C\[SiH3])C1=NC1.O | 63.7 ± 0.6 | loss of water |
| C.O=C(C=[SiH2])C1(O)CN1 | 70.4 ± 0.7 | loss of methane |
| C[C@H]([SiH3])C(=O)[C@@]1(O)CN1 | 72.0 ± 0.6 | [1,3] shift of a group |
| CNC(=O)/C(=C/[SiH3])OC | 74.8 ± 0.6 |  |
| CO/C(=C\[SiH3])C1=CN1.O | 85.2 ± 0.6 | loss of water |

Start: C/C(N)=N\C1(O)/C(=N/O)N1C

| product | barrier (kcal/mol) | kind |
|---|---|---|
| CN1C(O)=NC(C)(N)/C1=N/O | 32.4 ± 0.9 | [1,3] shift of a group |

Start: CC([SiH3])CC=N

| product | barrier (kcal/mol) | kind |
|---|---|---|
| CC1CC=N[SiH2]1.[H][H] | 50.1 ± 0.4 | loss of hydrogen |
| CC([SiH2-])CC=[NH2+] | 56.5 ± 2.0 | [1,5] hydrogen shift |
| C=CN.C=C[SiH3] | 60.1 ± 0.4 |  |
| CC1CCN[SiH2]1 | 65.0 ± 0.4 |  |
| CCC/C=N\[SiH3] | 75.0 ± 0.4 |  |
| C=C(C)[SiH3].C=N | 77.8 ± 2.0 |  |
| C#N.CC(C)[SiH3] | 103.9 ± 0.5 | loss of hydrogen cyanide |